Computed reactant, transition state and product (electronic energies, gas phase; ±1.9 kJ/mol)

C=N/C=C(/C)N → C/N=C\C(C)=N ([1,5] hydrogen shift)

14
reactant, positions in Å
C 1.219 0.874 -1.913
N 0.736 -0.299 -1.805
C -0.292 -0.528 -0.872
C -0.266 -0.197 0.433
C -1.360 -0.623 1.359
N 0.742 0.554 1.047
H 2.035 1.037 -2.609
H 0.833 1.730 -1.358
H -1.100 -1.147 -1.235
H -1.805 0.247 1.844
H -0.969 -1.274 2.144
H -2.136 -1.161 0.824
H 0.920 0.260 1.995
H 1.600 0.603 0.518

14
transition state, 133 kJ/mol above the reactant
C 1.461 0.779 -1.466
N 0.515 -0.162 -1.772
C -0.507 -0.340 -0.964
C -0.450 -0.009 0.414
C -1.278 -0.807 1.381
N 0.499 0.811 0.846
H 2.370 0.692 -2.049
H 1.109 1.805 -1.358
H -1.252 -1.064 -1.271
H -1.707 -0.160 2.143
H -0.659 -1.556 1.878
H -2.086 -1.321 0.867
H 0.723 0.645 1.827
H 1.420 0.766 -0.104

14
product, +3 kJ/mol relative to the reactant
C 1.643 0.740 -1.414
N 0.521 -0.121 -1.746
C -0.372 -0.401 -0.884
C -0.499 0.033 0.538
C -1.235 -0.936 1.422
N -0.030 1.162 0.908
H 2.458 0.505 -2.094
H 1.351 1.779 -1.568
H -1.160 -1.077 -1.217
H -1.305 -0.560 2.440
H -0.728 -1.901 1.433
H -2.242 -1.107 1.038
H -0.221 1.313 1.897
H 1.975 0.649 -0.380

Changing bonds at start, saddle and product (Å; atoms numbered as listed): N6–H14 1.01, 1.32, 2.44; C1–H14 2.48, 1.36, 1.09